Isomers by computed energy, kcal/mol (gas phase, electronic energies; best shapes found; machine-learned potential)

N/C=C(/S)Cl  0.0
NCC(=S)Cl  1.8 ± 0.3
N[C@H]1S[C@H]1Cl  2.6 ± 0.3
NC1(Cl)CS1  3.4 ± 0.3
SC1(Cl)CN1  19.7 ± 0.3

C=C1O[C@H](C=O)C[C@H]1C  0.0
C=C1CC(CO)OC1=C  7.2 ± 0.4
CC1=C2COCC(C1)O2  36.1 ± 0.4
CC1=C=COCC(O)C1  37.8 ± 0.4
C[C@]12C[C@@H]1COCC2=O  38.2 ± 0.4
CC1=C2COCC([CH-]1)[OH+]2  79.6 ± 0.4

FC1C=C(S)C(=S)C1  0.0
FC1CC(=S)C(=S)C1  6.8 ± 0.6
FC1CCC(=S)C1=S  10.1 ± 0.6
C=CCC(=S)C(F)=S  25.3 ± 0.6
F[C@@H]1C[C@]23S[C@@]2(C1)S3  36.9 ± 0.6
F[C@H]1C=C2S[C@@]2(S)C1  47.1 ± 0.6

C=C1[C@H](C)NC[C@H]1[C@@H](C)N  0.0
C=C(C(C)=N)[C@@H](C)[C@@H](C)N  2.0 ± 0.7
C[C@@H](N)[C@@H]1CN2[C@@H](C)[C@@]12C  28.8 ± 0.7

C=CC(=C)CCC=O  0.0
C=COCC(=C)C=C  17.5 ± 0.3
C=COCC1=CCC1  27.6 ± 0.3
C=C1CO[C@H]2CC[C@H]12  34.2 ± 0.3

C=C(C=N)CSN=O  0.0
N=C=C1CONSC1  9.3 ± 0.6
C=C(C=N)CON=S  12.2 ± 0.6
C1=C2CON(C2)SN1  29.2 ± 0.6
[NH-]/C=C1\CO[N+](=S)C1  33.8 ± 2.1